Substituent effects on [R]c1ccco1 with hydrogen sulfide (addition), computed (gas phase, no zero-point energy; relative to separate molecules; lowest routes found; from a machine-learned potential, ±0.6 kcal/mol)

R = trimethylsilyl: C[Si](C)(C)c1ccco1.S → C[Si](C)(C)C1(S)CC=CO1

barrier, kcal/mol
CC(=O)Nc1ccco1.S → CC(=O)NC1(S)CC=CO1: 39.7
S.c1coc(C2CCC2)c1 → SC1(C2CCC2)CC=CO1: 46.2
C[Si](C)(C)c1ccco1.S → C[Si](C)(C)C1(S)CC=CO1: 46.3
CC(C)c1ccco1.S → CC(C)C1(S)CC=CO1: 46.6
S.[SiH3]c1ccco1 → [SiH3]C1(S)CC=CO1: 48.4
OB(O)c1ccco1.S → OB(O)C1(S)CC=CO1: 49.3
CP(C)c1ccco1.S → CP(C)C1(S)CC=CO1: 49.4
S.c1ccoc1 → SC1CC=CO1: 50.7
N#CCc1ccco1.S → N#CCC1(S)CC=CO1: 52.3
FC(F)c1ccco1.S → FC(F)C1(S)CC=CO1: 52.7